Computed reactant, transition state and product (electronic energies, gas phase; ±3 kJ/mol)

CO[C@H]1CNC[C@H](C)[C@@H]1O → CO[C-]1C[NH2+]C[C@H](C)[C@@H]1O (hydrogen shift)

Reactant (Å):
C 2.778 -1.482 0.259
O 1.932 -0.801 1.163
C 0.600 -0.697 0.706
C -0.220 -0.185 1.870
N -1.641 -0.225 1.520
C -1.932 0.236 0.155
C -0.808 1.077 -0.436
C -1.199 1.668 -1.781
C 0.463 0.220 -0.517
O 0.467 -0.634 -1.660
H 3.741 -1.589 0.751
H 2.907 -0.929 -0.673
H 2.377 -2.469 0.019
H 0.226 -1.685 0.412
H -0.044 -0.829 2.729
H 0.142 0.818 2.131
H -2.162 0.325 2.185
H -2.866 0.798 0.163
H -2.087 -0.629 -0.497
H -0.595 1.899 0.253
H -1.542 0.892 -2.464
H -2.013 2.382 -1.662
H -0.365 2.195 -2.247
H 1.339 0.879 -0.542
H 0.459 -0.086 -2.447

Transition state (Å), 294 kJ/mol above it:
C 2.725 -1.786 0.463
O 2.094 -0.664 1.041
C 0.735 -0.554 0.657
C -0.125 -0.060 1.800
N -1.433 -0.500 1.210
C -1.887 0.373 0.088
C -0.710 1.164 -0.473
C -1.112 1.814 -1.789
C 0.553 0.293 -0.579
O 0.482 -0.581 -1.724
H 3.737 -1.825 0.862
H 2.767 -1.703 -0.626
H 2.187 -2.703 0.714
H -0.814 -1.332 0.714
H 0.065 -0.649 2.693
H -0.173 1.003 2.066
H -2.175 -0.713 1.870
H -2.669 1.043 0.443
H -2.303 -0.279 -0.678
H -0.474 1.963 0.235
H -1.375 1.058 -2.527
H -1.969 2.475 -1.658
H -0.290 2.411 -2.186
H 1.416 0.962 -0.718
H 0.700 -0.062 -2.503

Product (Å), at 283 kJ/mol:
C 2.601 -1.993 0.449
O 2.135 -0.735 0.885
C 0.781 -0.500 0.537
C -0.022 -0.120 1.721
N -1.437 -0.452 1.291
C -1.798 0.244 -0.009
C -0.703 1.200 -0.456
C -1.146 1.902 -1.731
C 0.629 0.445 -0.600
O 0.670 -0.298 -1.840
H 3.653 -2.060 0.721
H 2.491 -2.097 -0.632
H 2.045 -2.803 0.930
H -1.374 -1.453 1.087
H 0.223 -0.746 2.575
H -0.084 0.933 2.070
H -2.129 -0.245 2.015
H -2.743 0.762 0.156
H -1.933 -0.530 -0.759
H -0.569 1.960 0.318
H -1.330 1.180 -2.526
H -2.057 2.479 -1.570
H -0.370 2.589 -2.070
H 1.444 1.188 -0.641
H 0.977 0.301 -2.527

Changing bonds at start, saddle and product (Å; atoms numbered as listed): C3–H14 1.10, 1.73, 2.42; N5–H14 2.62, 1.15, 1.02


COC(=C=O)C(C)(N)O → COC(=C=O)C(C)=O.N (loss of ammonia)

Reactant (Å):
C -0.937 2.328 0.682
O -0.178 1.261 1.263
C 0.521 0.520 0.329
C 1.745 0.899 0.003
O 2.826 1.225 -0.285
C -0.099 -0.754 -0.187
C 0.872 -1.543 -1.045
N -0.589 -1.596 0.891
O -1.235 -0.359 -0.945
H -1.575 1.950 -0.115
H -1.537 2.743 1.485
H -0.268 3.094 0.290
H 1.758 -1.834 -0.481
H 0.373 -2.442 -1.400
H 1.176 -0.951 -1.906
H 0.184 -2.064 1.347
H -1.037 -1.010 1.587
H -1.828 -1.116 -0.923

Transition state (Å), 161 kJ/mol above it:
C -1.049 2.305 0.498
O -0.260 1.319 1.181
C 0.540 0.588 0.325
C 1.795 0.959 0.139
O 2.904 1.272 -0.039
C -0.053 -0.641 -0.313
C 0.969 -1.477 -1.062
N -0.695 -1.492 0.836
O -1.222 -0.425 -0.970
H -1.589 1.839 -0.323
H -1.736 2.706 1.238
H -0.403 3.102 0.127
H 1.840 -1.730 -0.455
H 0.486 -2.387 -1.412
H 1.293 -0.919 -1.937
H -0.320 -2.422 0.983
H -0.759 -0.971 1.704
H -1.572 -1.272 0.072

Product (Å), at -8 kJ/mol:
C -0.989 2.550 0.126
O -0.368 1.526 0.908
C 0.463 0.724 0.165
C 1.776 0.833 0.382
O 2.913 0.899 0.585
C -0.061 -0.286 -0.755
C 0.929 -1.170 -1.462
N -0.563 -2.161 1.539
O -1.263 -0.371 -0.931
H -1.550 2.109 -0.695
H -1.662 3.074 0.796
H -0.237 3.241 -0.255
H 1.699 -1.523 -0.777
H 0.400 -2.020 -1.880
H 1.407 -0.616 -2.271
H -0.702 -2.958 2.147
H -0.703 -1.333 2.105
H -1.318 -2.165 0.864

Changing bonds at start, saddle and product (Å; atoms numbered as listed): C6–N8 1.45, 1.57, 3.00; O9–H18 0.96, 1.39, 2.54; N8–H18 2.25, 1.18, 1.01


CN(O)/C=C(\N)N=O → C/N=C/C(=N)N=O.O (loss of water)

Reactant (Å):
C 1.175 -1.799 0.872
N 0.653 -0.449 0.746
O -0.490 -0.315 1.577
C 0.456 0.030 -0.526
C -0.459 0.931 -0.968
N -1.453 1.599 -0.286
N -0.247 1.227 -2.324
O -1.067 2.023 -2.788
H 2.034 -1.891 0.212
H 0.421 -2.542 0.604
H 1.494 -1.957 1.897
H -0.214 0.334 2.230
H 1.177 -0.307 -1.257
H -1.915 1.054 0.419
H -2.077 2.049 -0.944

Transition state (Å), 122 kJ/mol above it:
C 1.245 -1.549 1.058
N 0.567 -0.329 0.661
O -1.669 -0.603 1.122
C 0.669 0.026 -0.578
C -0.201 1.044 -1.060
N -1.246 1.401 -0.363
N 0.051 1.516 -2.382
O -0.766 2.353 -2.751
H 1.883 -1.953 0.269
H 0.482 -2.284 1.308
H 1.837 -1.354 1.949
H -1.231 -0.485 1.971
H 1.310 -0.472 -1.304
H -1.535 0.687 0.425
H -1.905 1.992 -0.859

Product (Å), at -70 kJ/mol:
C 1.346 -1.629 0.941
N 0.415 -0.624 0.471
O -1.957 -0.059 2.195
C 0.641 -0.098 -0.661
C -0.261 0.930 -1.218
N -1.350 1.316 -0.713
N 0.283 1.482 -2.521
O -0.431 2.331 -2.984
H 2.160 -1.823 0.239
H 0.792 -2.549 1.123
H 1.753 -1.302 1.895
H -1.184 -0.218 1.636
H 1.501 -0.364 -1.279
H -2.463 0.559 1.667
H -1.752 2.037 -1.325

Changing bonds at start, saddle and product (Å; atoms numbered as listed): N2–O3 1.42, 2.30, 2.99; N6–H14 1.00, 1.10, 2.74; O3–H14 2.29, 1.47, 0.96